Substitution at carbon, calculated (gas phase, electronic energies; relative to the pair in contact; products in contact; closed-shell steps only; machine-learned potential)

barrier, reaction energy in kcal/mol
- ClCC1CN1.[Br-] → BrCC1CN1.[Cl-]: 23.3 ± 0.4, 11.5 ± 0.5
- BrC1CN1.[Cl-] → ClC1CN1.[Br-]: 28.6 ± 0.5, 3.5 ± 0.5
- ClCC1CN1.O=P([O-])(O)O → O=P(O)(O)OCC1CN1.[Cl-]: 30.8 ± 0.7, -6.1 ± 0.7
- FC1CN1.[Cl-] → ClC1CN1.[F-]: 38.5 ± 0.4, 11.6 ± 0.4
- CC(=O)OC1CN1.[CH2-]C#N → CC(=O)[O-].N#CCC1CN1: 39.8 ± 0.7, -34.7 ± 0.7
- [F-].c1ccc(OC2CN2)cc1 → FC1CN1.[O-]c1ccccc1: 41.9 ± 0.8, 8.5 ± 0.8
- CSC1CN1.[OH-] → C[S-].OC1CN1: 42.8 ± 0.4, -19.1 ± 0.4
- O=[N+]([O-])C1CN1.[N-]=[N+]=[N-] → O=N[O-].[N-]=[N+]=NC1CN1: 45.1 ± 0.7, 12.6 ± 0.6
- CS(=O)(=O)C1CN1.[Br-] → BrC1CN1.CS(=O)[O-]: 56.1 ± 0.6, 36.5 ± 0.7
- FC1CN1.[Br-] → BrC1CN1.[F-]: 57.5 ± 0.4, 43.3 ± 0.5
- CC(=O)CC1CN1.[F-] → C=C(C)[O-].FC1CN1: 66.5 ± 0.6, 31.4 ± 0.6
- OCCC1CN1.[CH2-]C#N → N#CCCCO.[CH-]1CN1: 71.6 ± 0.7, 34.2 ± 0.7